Computed reactions, easiest found (gas phase, electronic energies; reactants and products apart)

{
 "reactant": "CCC1=NCCC(O)(S)O1",
 "reactions_ev": [
  {
   "product": "CCC(=O)NCCC(O)=S",
   "reaction_energy": -0.63,
   "barrier": 1.46,
   "error": 0.03
  },
  {
   "product": "CCC(=O)NCCC(=O)S",
   "reaction_energy": -0.74,
   "barrier": 1.51,
   "error": 0.03
  },
  {
   "product": "CCC1=NCCC(=O)O1.S",
   "reaction_energy": 0.05,
   "barrier": 1.65,
   "error": 0.03,
   "type": "loss of hydrogen sulfide"
  },
  {
   "product": "CC/C(O)=N/CCC(O)=S",
   "reaction_energy": 0.11,
   "barrier": 1.65,
   "error": 0.03
  },
  {
   "product": "CC/C(O)=N/CCC(=O)S",
   "reaction_energy": -0.12,
   "barrier": 1.77,
   "error": 0.03
  }
 ]
}


{
 "reactant": "O=C=CS.SC1CNSC1",
 "reactions_ev": [
  {
   "product": "[O-]/C(=C/S)[NH+]1CC(S)CS1",
   "reaction_energy": -0.12,
   "barrier": 0.12,
   "error": 0.03,
   "type": "addition"
  },
  {
   "product": "O=C(CS)C1(S)CNSC1",
   "reaction_energy": -1.2,
   "barrier": 2.75,
   "error": 0.03,
   "type": "addition"
  },
  {
   "product": "C1CNSC1.O=C=C[SH]=S",
   "reaction_energy": 0.88,
   "barrier": 3.43,
   "error": 0.1
  }
 ]
}


{
 "reactant": "CCS/C(F)=C/N(C)C",
 "reactions_ev": [
  {
   "product": "C=C.CN(C)CC(F)=S",
   "reaction_energy": 0.92,
   "barrier": 2.03,
   "error": 0.03,
   "type": "loss of ethylene"
  },
  {
   "product": "CC[SH+]/C(F)=[C-]/N(C)C",
   "reaction_energy": 3.25,
   "barrier": 3.32,
   "error": 0.03,
   "type": "[1,3] hydrogen shift"
  }
 ]
}


{
 "reactant": "CN/C=C/SCCl",
 "reactions_ev": [
  {
   "product": "[CH2-]/[S+]=C\\C(Cl)NC",
   "reaction_energy": 1.33,
   "barrier": 1.55,
   "error": 0.02,
   "type": "[1,4] shift of a group"
  },
  {
   "product": "C/N=C/CSCCl",
   "reaction_energy": -0.01,
   "barrier": 2.73,
   "error": 0.02,
   "type": "[1,3] hydrogen shift"
  }
 ]
}